Calculated reactions, lowest barriers found (electronic energies, gas phase; products apart; closed-shell steps only)

CCCC(C)=C(C)C

| product | reaction energy (kJ/mol) | barrier (kJ/mol) | kind |
|---|---|---|---|
| C=C.C=C(C)C(C)C | 109 ± 1 | 250 ± 1 | loss of ethylene |

C#C[C@]1(C)O[C@@]1(C)CC

| product | reaction energy (kJ/mol) | barrier (kJ/mol) | kind |
|---|---|---|---|
| C=C=C(C)OC(=C)CC | -5 ± 2 | 215 ± 2 |  |
| C#CC(C)(O)C(=C)CC | -16 ± 2 | 253 ± 2 |  |
| C#CC(=C)C(C)(O)CC | -40 ± 2 | 256 ± 2 |  |
| C#CC(C)(O)/C(C)=C/C | -26 ± 2 | 258 ± 2 |  |
| CCC1(C)OC=C=C1C | 50 ± 2 | 265 ± 2 | [1,3] shift of a group |

CNC1=CC(=S)[C@H](C)[C@H]1C

| product | reaction energy (kJ/mol) | barrier (kJ/mol) | kind |
|---|---|---|---|
| CNC1=CC(S)=C(C)C1C | 54 ± 3 | 272 ± 3 | [1,3] hydrogen shift |
| CN[C@]12CC(=S)[C@H](C1)[C@H]2C | 120 ± 3 | 379 ± 9 |  |
| CC/C(C)=C(\C=C=S)NC | 162 ± 3 | 483 ± 3 |  |